[1,5] hydrogen shift: 4 computed examples (gas phase, no zero-point energy; closed-shell steps only; from a machine-learned potential)

(reaction energy, barrier; kcal/mol)
OC#C/C(F)=C(\O)F → O=C(F)C(F)=C=CO: -29.0 ± 0.6, 30.4 ± 0.6
C=C(N)C(=O)N(C)N → C/C(N)=C(/[O-])[N+](C)=N: 23.8 ± 2.1, 40.4 ± 0.6
NC1=C(C=O)C(=O)CC1 → NC1=CCC(O)=C1C=O: 19.1 ± 0.6, 110.0 ± 0.6
C/C=C(\F)C1=C(O)OCC1 → CC/C(F)=C1/CCOC1=O: -20.4 ± 0.7, 19.8 ± 0.7